Easiest reactions found, calculated (electronic energies, gas phase; relative to separate molecules; machine-learned potential, ±0.8 kcal/mol)

**C#CCN(C)C.C/N=C(\Cl)C=N**
1. C=NC(Cl)(C=N)C(=C)CN(C)C; ΔE = -28 kcal/mol; barrier 35 kcal/mol  (addition)